Calculated relative energies of isomers, kcal/mol (electronic energies, gas phase; best shapes found; ±0.6 kcal/mol)

CC(C)(C)C(=O)CN < CC(C)(C)C(O)C=N < CC(C)(C)[C@H]1O[C@H]1N
0, 6, 21